Calculated reactions, lowest barriers found (electronic energies, gas phase; reactants and products apart; closed-shell steps only)

product, barrier, reaction energy (kJ/mol)

**N/C(S)=C1/CC1F**
C/C(=C/F)C(N)=S	135 ± 2	-156 ± 2
NC(=S)[C@@H]1C[C@@H]1F	144 ± 2	-109 ± 2  ([1,3] hydrogen shift)
F.N=C(S)C1=CC1	166 ± 2	78 ± 2  (loss of hydrogen fluoride)
CC(F)C1=C(N)S1	171 ± 2	21 ± 2
NC(=S)C1=CC1F.[H][H]	243 ± 2	110 ± 2  (loss of hydrogen)

* * *

**C#C/N=C(/COC)OC**
CC=C=NC(=O)COC	255 ± 3	-120 ± 3  ([1,5] shift of a group)
C=C1COC(COC)=N1	320 ± 9	-174 ± 3

* * *

**C/C=C(/O)C(=O)C(C)C**
C=C/C(O)=C(\O)C(C)C	170 ± 2	54 ± 2  ([1,5] hydrogen shift)
C/C=C1/OC1(O)C(C)C	182 ± 2	103 ± 2
CCC(=O)C(=O)C(C)C	255 ± 2	-42 ± 2  ([1,3] hydrogen shift)
CC(C)C(=O)C1(O)CC1	285 ± 2	32 ± 2
C/C=C(/O)C(O)=C(C)C	300 ± 2	34 ± 2  ([1,3] hydrogen shift)

* * *

**CC1=C(N)C(=O)OCN1**
C=N/C(C)=C(/N)C(=O)O	173 ± 3	18 ± 3
C=O.CC(=N)C(N)=C=O	244 ± 3	216 ± 3  (retro-[4+2] cycloaddition)
C/C(NC=O)=C(\N)C=O	287 ± 3	31 ± 3
C/C(=N/CO)C(N)=C=O	290 ± 3	163 ± 3

* * *

**CN1C[C@@]12C(=O)[C@H]2N=O**
CN1CC12C=NOC2=O	20 ± 3	-307 ± 3  ([1,3] shift of a group)
CN1CC12C=[N+]([O-])C2=O	21 ± 3	-143 ± 3  ([1,2] shift of a group)
CN1C/C1=C(\[O-])C=[N+]=O	60 ± 3	-19 ± 3  (ring opening)
C=NCC1=C(O)C1N=O	173 ± 3	-31 ± 3
CN1C=C1C(=O)/C=N/O	242 ± 3	-35 ± 3

* * *

**C/C(F)=C(\O)Br.O=CC(F)Cl**
C[C@@](F)(C(=O)Br)[C@H](O)[C@H](F)Cl	39 ± 3	-160 ± 3  (addition)
C[C@@](F)(C(=O)Br)[C@@H](O)[C@H](F)Cl	40 ± 3	-162 ± 3  (addition)
C[C@@](F)(OC[C@@H](F)Cl)C(=O)Br	137 ± 3	-147 ± 3  (addition)

* * *

**C=C(F)NO.CCN1C=C1Cl**
CCN1CC1(Cl)C/C(F)=N/O	55 ± 4	-344 ± 3  (addition)
CCN1CC1(Cl)C/C(F)=N\O	67 ± 3	-341 ± 3  (addition)
CCN1[C@@H](Cl)[C@@H]1C/C(F)=N\O	81 ± 3	-339 ± 3  (addition)

* * *

**O[C@@H]1NC[C@@H](F)C1=S**
NCC(F)C(=S)C=O	172 ± 2	14 ± 2

* * *

**C=C1NNC(Cl)=C1O**
Cc1[nH][nH+]c(Cl)c1[O-]	148 ± 2	3 ± 2  ([1,4] hydrogen shift)
N=C(Cl)C1(O)CC1=N	211 ± 9	21 ± 2  ([3,3] sigmatropic shift)
Cc1n[nH]c(Cl)c1O	222 ± 2	-126 ± 2  ([1,3] hydrogen shift)
C=C1[N-][NH+]=C(Cl)C1O	269 ± 3	65 ± 2  (hydrogen shift)
C=C1NN=C=C1O.Cl	303 ± 9	239 ± 9  (loss of hydrogen chloride)
Cc1[nH]nc(Cl)c1O	314 ± 3	-135 ± 2  ([1,5] hydrogen shift)

* * *

**CCC#CC(C)(C)OC**
C=O.CCC=C=C(C)C	195 ± 2	45 ± 2  (loss of formaldehyde)
CC=C=C=C(C)C.CO	298 ± 2	96 ± 2  (loss of methanol)
C#CCC.C=C(C)OC	346 ± 2	90 ± 2
COC(C)(C)C=C1CC1	437 ± 2	28 ± 2

* * *

**C1=C2SCCC12.C[C@@H]1[C@@H](O)[C@H]1O**
C[C@@H]1[C@@H](O)[C@H]1O[C@@H]1[C@H]2CCS[C@H]21	133 ± 4	-224 ± 4  (addition)

* * *

**CN1N=C1CO.ClP1OO1**
C[N+]1=NC1(CO)OP([O-])Cl	82 ± 9	-270 ± 9